[4+2] cycloaddition, calculated reaction energy (electronic energies, gas phase; relative to separate molecules; ±0.8 kcal/mol)

reaction energy in kcal/mol
- FCC=C=S.[O-]C1=CC[NH+]=N1 → [O-]C1=N[NH+]2CC1C(=S)C2CF: -49.2
- FC1=CCN=N1.NPC#CCO → NPC1=C(CO)C2CN1N=C2F: -28.6
- C=NC(C)=C=O.O=c1o[nH]cc1O → CC1=NC[C@@H]2NOC(=O)[C@]2(O)C1=O: -46.6
- C=NC(C)=C=O.O=c1o[nH]cc1O → CC1=NC[C@@]2(O)C(=O)ON[C@H]2C1=O: -43.8
- FC1=CCN=N1.NPC#CCO → NPC1=C(CO)N2CC1C(F)=N2: -29.0
- C#CNC(=C)N.C=CN=N → C=C(N)NC1=CCC=NN1: -68.0
- C#CNC(=C)N.C=CN=N → C=C(N)NC1=CNN=CC1: -67.5
- Brc1ccncn1.C=C(Cl)C=O → O=C[C@@]1(Cl)C[C@H]2C=N[C@@H]1N=C2Br: -10.0
- N=C1C=C(N)O1.S=C1C=C(Br)N1 → N=C1O[C@@]2(N)[C@@H]1SC1=C[C@]2(Br)N1: -5.5
- C=C(O)N=C=N.CC(C=O)SCl → C[C@@H](SCl)[C@H]1OCC(O)=NC1=N: -32.6
- CC1(N)C=NC1.N=C/C(O)=C\S → C[C@@]1(N)CN2[C@H](S)C(O)=CN[C@H]21: -24.2
- Brc1ccncn1.C=C(Cl)C=O → ClC1=CO[C@@H]2C(Br)=NC=N[C@@H]2C1: 0.6